Easiest reactions found, calculated (electronic energies, gas phase; products apart; ±2 kJ/mol)

C[C@@H](C=O)C[C@@H](N)O

| product | barrier (kJ/mol) | reaction energy (kJ/mol) | kind |
|---|---|---|---|
| C[C@@H]1C[C@H](O)N[C@@H]1O | 140 | -28 |  |
| C[C@@H]1C[C@@H](N)O[C@H]1O | 160 | -30 |  |
| CC(C=O)CC=O.N | 181 | 44 | loss of ammonia |
| CC(C=O)CC=N.O | 246 | 58 | loss of water |
| C[C@@H]1C[C@H](O)N[C@H]1O | 249 | -20 |  |
| CC(C=O)/C=C/N.O | 251 | 67 | loss of water |
| C/C(=C\O)CC(N)O | 306 | 37 | [1,3] hydrogen shift |